Calculated reactions, lowest barriers found (electronic energies, gas phase; reactants and products apart; machine-learned potential, ±0.8 kcal/mol)

CC(C)(C)/C=C/O.O=[O+][O-]
  CC(C)(C)[C@H]1OOO[C@@H]1O   barrier 0.4 kcal/mol, ΔE = -62.8 kcal/mol

---

CBC.O/C=C/c1cccs1
  CB(C)C(CO)c1cccs1   barrier 4.4 kcal/mol, ΔE = -27.3 kcal/mol
  CB(C)C1CC=C(/C=C/O)S1   barrier 12.2 kcal/mol, ΔE = -18.0 kcal/mol
  CB(C)O/C=C/c1cccs1.[H][H]   barrier 16.6 kcal/mol, ΔE = -29.6 kcal/mol
  CB(C)C1C=CS/C1=C\CO   barrier 48.5 kcal/mol, ΔE = -11.0 kcal/mol

---

C1PC2CN1O2.N[C]C1=CC1
  N[C][C@H]1C[C@@H]1P1CN2C[C@H]1O2   barrier 31.9 kcal/mol, ΔE = -53.6 kcal/mol